Calculated reactions, lowest barriers found (gas phase, electronic energies; products apart; closed-shell steps only)

Reactions of CSCC(S)CO

| product | barrier (kJ/mol) | reaction energy (kJ/mol) | kind |
|---|---|---|---|
| C=C(S)CSC.O | 291 ± 2 | 46 ± 2 | loss of water |
| CSCC(O)CS | 300 ± 2 | -12 ± 2 |  |
| CS/C=C\CO.S | 313 ± 2 | 92 ± 2 | loss of hydrogen sulfide |
| CSC/C=C/O.S | 321 ± 9 | 81 ± 2 | loss of hydrogen sulfide |
| CSC.OCC=S | 323 ± 2 | 96 ± 2 |  |
| CO.CSCC=S | 341 ± 2 | 107 ± 2 | loss of methanol |
| C=O.CSCCS | 399 ± 2 | 88 ± 2 | loss of formaldehyde |

Reactions of CCC(=O)COP1CC1

| product | barrier (kJ/mol) | reaction energy (kJ/mol) | kind |
|---|---|---|---|
| CCC12CCP(OC1)O2 | 250 ± 3 | -172 ± 3 |  |
| CC/C(O)=C\OP1CC1 | 288 ± 3 | 48 ± 3 | [1,3] hydrogen shift |
| C/C=C(\O)COP1CC1 | 314 ± 3 | 44 ± 3 | [1,3] hydrogen shift |
| CCC(=O)C1CP1OC | 398 ± 3 | -22 ± 3 |  |

Reactions of C[C@@H]1OC2=CN[C@H](O1)[C@@H]2C

| product | barrier (kJ/mol) | reaction energy (kJ/mol) | kind |
|---|---|---|---|
| CC1C=[NH+]C=C1[O-].CC=O | 77 ± 3 | -105 ± 3 | retro-[4+2] cycloaddition |
| C[C@@H]1C(=O)[C@H]2N[C@@H]1O[C@@H]2C | 117 ± 9 | -265 ± 3 | [1,3] shift of a group |
| C[C@H]1O[C@@H]2[C@H](C)[C@]3(CN23)O1 | 259 ± 9 | 50 ± 3 |  |

Reactions of C=C(O)C(C)C(C)(C)NN

| product | barrier (kJ/mol) | reaction energy (kJ/mol) | kind |
|---|---|---|---|
| CC(=O)C(C)C(C)(C)NN | 233 ± 3 | -50 ± 3 | [1,3] hydrogen shift |
| C=C(C)C(C)C(=C)O.NN | 298 ± 3 | 92 ± 3 |  |
| C=C=C(C)C(C)(C)NN.O | 363 ± 3 | 115 ± 3 | loss of water |
| C=C(O)CC.CC(C)=NN | 383 ± 3 | 37 ± 3 |  |
| C=C(O)C(C)C(C)=N.CN | 405 ± 9 | -11 ± 3 | loss of methylamine |